Calculated reactions, lowest barriers found (electronic energies, gas phase; relative to separate molecules; products apart, ions in contact; closed-shell steps only)

CS.NC(=O)COO

| product | barrier (eV) | reaction energy (eV) | kind |
|---|---|---|---|
| C[SH]=O.NC(=O)CO | 1.28 ± 0.02 | -1.63 ± 0.02 |  |
| CSC(=O)COO.N | 1.89 ± 0.02 | 0.27 ± 0.02 |  |

N=NC1=NS1.NC(O)CCS

| product | barrier (eV) | reaction energy (eV) | kind |
|---|---|---|---|
| N=NC(=N)[S-].[NH2+]=C(O)CCS | 0.59 ± 0.03 | -2.02 ± 0.04 |  |
| N=NC(=S)NC(N)(O)CCS | 0.79 ± 0.03 | -2.82 ± 0.03 |  |
| N[C@@H](O)C[C@@H](S)/N=C(/[S-])N=[NH2+] | 1.92 ± 0.04 | -1.40 ± 0.03 |  |

C[C@@H]1[C@@]2(CCl)C[C@@]12Cl

| product | barrier (eV) | reaction energy (eV) | kind |
|---|---|---|---|
| C=C(Cl)/C(=C/C)CCl | 2.22 ± 0.09 | -1.11 ± 0.02 |  |

C=C/C=C/OC.COO

| product | barrier (eV) | reaction energy (eV) | kind |
|---|---|---|---|
| COC(/C=C/CO)OC | 1.87 ± 0.09 | -3.05 ± 0.02 |  |
| COC/C=C\CCOO | 2.67 ± 0.09 | -0.69 ± 0.02 | addition |